Calculated relative energies of isomers, kcal/mol (gas phase, electronic energies; best shapes found)

isomer,energy
N#CCC(=O)OC(=O)C[SiH3],0.0
N#C/C=C(/O)OC(=O)C[SiH3],8.9 ± 0.7
N#C/C=C(\O)OC(=O)C[SiH3],11.6 ± 0.7

---

isomer,energy
[NH2+]=C1COC=C1[BH2-]O,0.0
B/C(=C/OC)C(N)=O,6.2 ± 0.6
BC1=COCC1(N)O,11.0 ± 0.6
B/C(C=O)=C(\O)CN,11.2 ± 0.6

---

isomer,energy
BN[C@@]1(C)CC[C@H]1O,0.0
CCC1(C=O)C[BH2-][NH2+]1,8.8 ± 0.6
O=CCCC1C[BH2-][NH2+]1,14.4 ± 0.6
O[C@@H]1CC[C@@]12C[BH2-][NH2+]2,22.1 ± 0.6

---

isomer,energy
C=CC(C)C=[OH+],0.0
C=CCCC=[OH+],4.5 ± 0.3
C=C/C=C/C[OH2+],10.6 ± 0.3
C=C[CH+]CCO,13.0 ± 0.3
C=CC1C[OH+]C1,19.8 ± 0.3
C=C=CC[OH+]C,30.1 ± 0.3

---

isomer,energy
CCC1(C=O)C(=O)SC1(C)C,0.0
CC(C)(S)C1(C=O)CCC1=O,14.7 ± 0.8
CC1(C)S[C@@]2(O)CC[C@@]12C=O,22.5 ± 0.8
CC(C)(S)[C@@]1(C=O)C[C@@H]1C=O,23.8 ± 0.8
CC(C)(S)[C@@]1(C=O)C[C@H]1C=O,25.3 ± 0.8

---

isomer,energy
CCC1NCCC1=O,0.0
C=NC(CC)C(C)=O,12.4 ± 0.6
CCC1NCC=C1O,13.1 ± 0.6
CCC1[NH2+]CC=C1[O-],38.5 ± 0.6
CC[C@@H]1N2CC[C@@]12O,39.5 ± 0.6